Computed reactions, easiest found (electronic energies, gas phase; reactants and products apart; ±0.6 kcal/mol)

product, barrier, reaction energy (kcal/mol)

COC(=O)C1CS1.CS
CO[C@](O)(SC)[C@H]1CS1	38.2	+5.3
CO[C@](O)(SC)[C@@H]1CS1	38.7	+4.8
CO.CSC(=O)C1CS1	41.2	+5.3